Loss of hydrogen bromide: 10 computed examples (gas phase, no zero-point energy; products apart; closed-shell steps only)

barrier, reaction energy in kcal/mol
C/C(F)=C(/S)C(Br)CO | Br.C/C(F)=C(S)\C=C\O | 46.5 ± 0.6 | 15.7 ± 0.6
CPC(P)(Br)NO | Br.CP/C(P)=N/O | 21.4 ± 0.5 | 4.6 ± 0.6
CO/C(CBr)=C(/C)C(O)=C=O | Br.C=C(OC)C(=C)C(O)=C=O | 32.9 ± 0.8 | 17.4 ± 0.8
C=C[C@@]1(Br)[SiH2][C@@H]1C | Br.C=C=C1[SiH2]C1C | 66.4 ± 0.5 | 31.6 ± 0.6
CC(=C=S)/C(C)=C(/C)Br | Br.C=C=C(C)C(C)=C=S | 66.2 ± 0.6 | 28.3 ± 0.7
CCC(CC)C(C)CBr | Br.C=C(C)C(CC)CC | 53.4 ± 0.7 | 17.9 ± 0.7
C[C@@H]1CCC[C@](Br)(N=N)O1 | Br.CC1CCC=C(N=N)O1 | 39.8 ± 0.7 | 17.7 ± 0.7
C[C@@H]1CCC[C@](Br)(N=N)O1 | Br.CC1CCCC2(N=N2)O1 | 46.0 ± 0.7 | 19.6 ± 0.7
OC/C(Br)=C1/CCON1 | Br.OC=C=C1CCON1 | 72.4 ± 0.6 | 31.8 ± 0.7
CCC(CC)C(C)CBr | Br.CCC1(CC)CC1C | 84.0 ± 2.1 | 24.2 ± 0.7